[R]CC(=O)O with phosphaethene (addition): computed barriers for 6 substituents R (gas phase, electronic energies; relative to separate molecules; lowest routes found; ±0.6 kcal/mol)

R = carboxy: C=P.O=C(O)CC(=O)O → O=C(O)CC(=O)OCP

R,barrier relative to R = H / kcal/mol,reaction energy / kcal/mol
H,0.0,-13.3
2-furyl,0.1,-13.6
methylthio,0.4,-13.7
oxiranyl,0.4,-13.4
allyl,0.6,-13.4
carboxy,1.3,-13.8
(R = H: 27.5 kcal/mol)